Isomers, calculated energies in kcal/mol (electronic energies, gas phase; best shapes found)

isomer,energy
CN(C)CSSCBr,0.0
CN(C)CSC(S)Br,12.0 ± 0.6
CN(C)SCSCBr,13.3 ± 0.6

isomer,energy
O=C1C=NC(=S)C=C1O,0.0
O=C1C=NC(S)=CC1=O,8.9 ± 2.1
O=C1C=NC(S)=C=C1O,49.3 ± 2.1
O=C1C=[NH+]C([S-])=C=C1O,52.3 ± 2.1
O=C=C/N=C(/S)C#CO,59.4 ± 2.1